Calculated relative energies of isomers, kcal/mol (gas phase, electronic energies; best shapes found)

CN1C=C(Cl)O[Si]1(N)C(N)=S  0.0
CN1C=C(Cl)O[Si]1(N)C(=N)S  12.4 ± 0.8
CN1[C][C@H](Cl)O[Si@]1(N)C(N)=S  25.3 ± 0.8
C=N/C=C(/Cl)O[SiH](N)C(N)=S  32.2 ± 0.8
CN1CC(Cl)=[O+][Si]1(N)C(=N)[S-]  44.4 ± 0.8

C/N=C/[C@@H](OC)[C@H](C)O  0.0
CN[C@@H](C)[C@H](C=O)OC  0.8 ± 0.6
C/N=C/CC(O)COC  0.9 ± 0.6
CNC(CC=O)COC  0.9 ± 0.6
C/N=C\[C@@H](OC)[C@H](C)O  4.3 ± 0.6
C/N=C\CC(O)COC  5.9 ± 0.6
CN[C@H]1C[C@H](O)[C@@H]1OC  11.3 ± 0.6

O=C=C(Cl)CCO  0.0
O=CC1(Cl)CCO1  0.7 ± 0.5
O=CCC1(Cl)CO1  4.7 ± 0.5
CCOC(Cl)=C=O  14.9 ± 0.5

OC1CCCCC1  0.0
CC1CCCCO1  7.0 ± 0.3
C[C@H]1CC[C@@H](C)O1  7.2 ± 0.3
C[C@H]1CC[C@@]1(C)O  19.3 ± 0.3
C=CCCC(C)O  20.3 ± 0.3

C[C@@]12OCC[Si@@H](O/C1=C\Br)O2  0.0
C[C@]12OCC[Si@H](O1)[C@H](Br)C2=O  16.8 ± 0.8
C=C1OCC[Si@H](O)[C@H](Br)C1=O  18.5 ± 0.8
CC1=C(O)[C@@H](Br)[Si@H](CC=O)O1  20.5 ± 0.8
C=C[Si@@H]1O[C@](C)(O)C(=O)[C@H]1Br  21.1 ± 0.8
C=C1O[Si@@H](CCO)[C@H](Br)C1=O  23.3 ± 0.8
C[C@]12OCC[Si@H](O1)C(Br)=C2O  23.3 ± 0.8
C[C@]12O[C@@H]3C[Si@H](O1)[C@H](Br)[C@@]32O  27.0 ± 0.8

COC(C)([O-])Cc1ccc(C)cc1  0.0
COC(C)(O)[CH-]c1ccc(C)cc1  15.5 ± 0.5
[CH2-]C(O)(Cc1ccc(C)cc1)OC  37.7 ± 0.5

COC(C)(O)C/C=C(\[O-])O  0.0
COC(=O)CCC(C)([O-])O  1.4 ± 0.4
COC(C)([O-])CCC(=O)O  2.6 ± 0.4
COC(C)(O)[CH-]CC(=O)O  37.0 ± 0.5
[CH2-]C(O)(CCC(=O)O)OC  37.1 ± 0.4

COC(C)([O-])CCO  0.0
COC(C)(O)[CH-]CO  35.9 ± 0.3
[CH2-]C(O)(CCO)OC  38.8 ± 0.3

C=NO[C@H]1CC[C@H](CC)C1=C  0.0
CCC1CCC=C1CCN=O  3.5 ± 0.8
[CH]NO[C@H]1CC[C@H](CC)C1=C  41.1 ± 0.8

C=C(C)CC(C)([O-])OC  0.0
C=C([CH2-])CC(C)(O)OC  16.9 ± 0.4
[CH2-]/C(C)=C\C(C)(O)OC  17.7 ± 0.4
[CH2-]/C(C)=C/C(C)(O)OC  22.2 ± 0.4
[CH-]=C(C)CC(C)(O)OC  37.0 ± 0.4
C=C(C)CC([CH2-])(O)OC  37.1 ± 0.4
C=C(C)OC([CH2-])(C)OC  47.1 ± 0.5